Loss of acetylene, calculated (gas phase, no zero-point energy; products apart; closed-shell steps only; ±0.5 kcal/mol)

barrier, reaction energy in kcal/mol
C#CC(C)(N)O | C#C.CC(N)=O | 53 | -2
C#COC1=C2CCCC21 | C#C.O=C1C2=CCCC12 | 55 | -2
C#CC1(N)C=CCC1 | C#C.NC1=CC=CC1 | 56 | 18
C#CC(C)(N)O | C#C.CC(=N)O | 63 | 8
C=CN(C)/C(C)=N/CC | C#C.CCN/C(C)=N/C | 64 | 37
C=CCC1=C(O)CO1 | C#C.C=C1OCC1O | 69 | 32
C#C/C(N)=N\CC | C#C.CCN=C=N | 74 | 24
C=CC/C(=N\C)SN | C#C.C=C(NC)SN | 77 | 44